Calculated relative energies of isomers, kcal/mol (electronic energies, gas phase; best shapes found; machine-learned potential, ±0.8 kcal/mol)

| isomer | energy |
|---|---|
| O=C(Cl)C1=CCC1=O | 0.0 |
| O=C=C1C(=O)CC1Cl | 2.4 |
| C=C(Cl)C(=C=O)C=O | 3.4 |
| C=C1OC(=O)/C1=C\Cl | 6.7 |
| O=C=CC(Cl)C=C=O | 9.9 |

| isomer | energy |
|---|---|
| N#CC[C@H]1CC[C@H](CCl)C1=O | 0.0 |
| N=C1C[C@H]2C[C@@H]1[C@H](CCl)C2=O | 7.1 |
| N#CCC1=C(O)C(CCl)CC1 | 8.8 |
| N#CCC1CCC(CCl)=C1O | 9.1 |
| N=C1CC2CCC(CCl)=C2O1 | 13.3 |
| N#CCC(C=O)CC/C=C/Cl | 26.7 |
| N=C=C[C@H]1CC[C@H](CCl)C1=O | 27.1 |
| N=C1C[C@]12CC[C@H](CCl)C2=O | 36.3 |